Computed activation energies (gas phase, electronic energies; closed-shell steps only)

c1cc([CH2:2][CH2:3][OH:4])[n:1]cn1 → C1=CC(=[CH2:2])[NH:1]C=N1.[CH2:3]=[O:4] (loss of formaldehyde): broken C2–C3, O4–H5; formed N1–H5; Ea = 43.2 ± 0.6 kcal/mol

OC[CH2:2]c1ccnc[n:1]1 → OC/[CH:2]=C1/C=CN=C[NH:1]1 ([1,3] hydrogen shift): broken C2–H3; formed N1–H3; Ea = 74.0 ± 0.7 kcal/mol

c1cc(C[CH2:3][OH:4])[n:2][cH:1]n1 → C1=N[CH2:1][NH:2]C(C[CH:3]=[O:4])=C1 (rearrangement): broken C3–H5, O4–H6; formed C1–H5, N2–H6; Ea = 89.0 ± 0.7 kcal/mol

c1nc(CC[OH:3])[cH:1][cH:2]n1 → C1=N[CH2:2][CH:1]2C(=N1)CC[O:3]2 (rearrangement): broken O3–H4; formed C1–O3, C2–H4; Ea = 91.7 ± 0.7 kcal/mol

c1cc([CH2:1][CH2:2][OH:3])ncn1 → [CH2:2]=[O:3].c1cc([CH3:1])ncn1 (loss of formaldehyde): broken C1–C2, O3–H4; formed C1–H4; Ea = 95.0 ± 0.7 kcal/mol

O[CH2:3]Cc1n[cH:2]nc[cH:1]1 → O[C@H:3]1CC2=N[CH2:2]N=C[C@@H:1]21 (rearrangement): broken C3–H4; formed C1–C3, C2–H4; Ea = 108.5 ± 0.6 kcal/mol

Cl[CH2:2]c1ccnc(Br)[n:1]1 → Cl/[CH:2]=C1\C=CN=C(Br)[NH:1]1 ([1,3] hydrogen shift): broken C2–H3; formed N1–H3; Ea = 69.7 ± 0.6 kcal/mol

Cl[CH2:2]c1cc[n:1]c(Br)n1 → Cl/[CH:2]=C1\C=C[NH:1]C(Br)=N1 ([1,5] hydrogen shift): broken C2–H3; formed N1–H3; Ea = 91.5 ± 0.6 kcal/mol

C=CCc1ccnc([CH:1]2[CH2:2][CH2:3]2)n1 → C=CCc1ccnc([C:1]([CH3:2])=[CH2:3])n1 (rearrangement): broken C1–H4, C2–C3; formed C2–H4; Ea = 74.6 ± 2.2 kcal/mol

C=C[CH2:2]c1nc(C2CC2)nc[cH:1]1 → C=C/[CH:2]=C1/N=C(C2CC2)N=C[CH2:1]1 (hydrogen shift): broken C2–H3; formed C1–H3; Ea = 95.9 ± 0.9 kcal/mol

CC([O:3][c:1]1ncc[c:2](C(C)(C)C)n1)=[O:4] → CC(=[O:3])[O:4][C:2]1(C(C)(C)C)C=CN=[C:1]=N1 ([3,3] sigmatropic shift): broken C1–O3; formed C2–O4; Ea = 89.9 ± 1.0 kcal/mol

O=[C:3]([CH2:2]c1ccnc(C(F)F)[n:1]1)[OH:4] → FC(F)C1=NC=CC(=[CH2:2])[NH:1]1.O=[C:3]=[O:4] (loss of carbon dioxide): broken C2–C3, O4–H5; formed N1–H5; Ea = 29.6 ± 0.9 kcal/mol

O=[C:2]([CH2:1]c1ccnc(C(F)F)n1)[OH:3] → FC(F)c1nccc([CH3:1])n1.O=[C:2]=[O:3] (loss of carbon dioxide): broken C1–C2, O3–H4; formed C1–H4; Ea = 76.2 ± 0.9 kcal/mol

O=C(O)[CH2:2]c1nc(C(F)F)nc[cH:1]1 → O=C(O)/[CH:2]=C1/N=C(C(F)F)N=C[CH2:1]1 (hydrogen shift): broken C2–H3; formed C1–H3; Ea = 92.8 ± 0.9 kcal/mol

O=C(Cc1nc(C(F)F)n[cH:2][cH:1]1)[OH:3] → O=C1CC2=NC(C(F)F)=N[CH2:2][CH:1]2[O:3]1 (rearrangement): broken O3–H4; formed C1–O3, C2–H4; Ea = 94.8 ± 0.9 kcal/mol

COc1cc[n:1]c([CH3:2])n1 → COC1=NC(=[CH2:2])[NH:1]C=C1 ([1,3] hydrogen shift): broken C2–H3; formed N1–H3; Ea = 72.6 ± 0.6 kcal/mol

COc1ccnc([CH3:2])[n:1]1 → COC1=CC=NC(=[CH2:2])[NH:1]1 (hydrogen shift): broken C2–H3; formed N1–H3; Ea = 77.3 ± 0.6 kcal/mol

COc1nc([CH3:2])nc[cH:1]1 → COC1=NC(=[CH2:2])N=C[CH2:1]1 ([1,5] hydrogen shift): broken C2–H3; formed C1–H3; Ea = 78.3 ± 0.6 kcal/mol

COc1cc[n:1][c:2]([CH3:3])n1 → COC1=N[CH:2]2[N:1](C=C1)[CH2:3]2 (rearrangement): broken C3–H4; formed N1–C3, C2–H4; Ea = 89.3 ± 2.1 kcal/mol

Cc1ncc[c:2]([O:3][CH3:4])[n:1]1 → Cc1ncc[c-:2][nH+:1]1.[O:3]=[CH2:4] (loss of formaldehyde): broken C2–O3, C4–H5; formed N1–H5; Ea = 93.4 ± 0.6 kcal/mol

Cc1ncc[c:1]([O:2][CH3:3])n1 → Cc1ncc[cH:1]n1.[O:2]=[CH2:3] (loss of formaldehyde): broken C1–O2, C3–H4; formed C1–H4; Ea = 104.3 ± 0.8 kcal/mol

COC[c:2]1nc[cH:1]c(CC(=O)[CH3:3])n1 → COC[C@@H:2]1N=C[C@@H:1]2C(=N1)CC(=O)[CH2:3]2 (rearrangement): broken C3–H4; formed C1–C3, C2–H4; Ea = 94.9 ± 0.9 kcal/mol

O=C(c1ccnc(C(F)(F)F)[n:1]1)[CH3:2] → [O-]C(c1ccnc(C(F)(F)F)[nH+:1]1)=[CH2:2] ([1,4] hydrogen shift): broken C2–H3; formed N1–H3; Ea = 55.9 ± 0.9 kcal/mol

C[C:3](=O)[c:2]1ccnc(C(F)(F)F)[n:1]1 → C[C:3](=O)[n+:1]1c(C(F)(F)F)ncc[c-:2]1 ([1,2] shift of a group): broken C2–C3; formed N1–C3; Ea = 70.2 ± 0.9 kcal/mol

FC(F)(F)c1nccc(C([CH3:1])=[O:2])n1 → FC(F)(F)c1nccc(C(=[CH2:1])[OH:2])n1 ([1,3] hydrogen shift): broken C1–H3; formed O2–H3; Ea = 71.1 ± 0.9 kcal/mol

c1nc[cH:1][c:2]([CH3:3])n1 → C1=NC=N[C@@H:2]2[C@H:1]1[CH2:3]2 (rearrangement): broken C3–H4; formed C1–C3, C2–H4; Ea = 90.8 ± 2.1 kcal/mol

c1c[c:2]([CH3:3])[n:1]cn1 → c1c[c-:2][n+:1]([CH3:3])cn1 ([1,2] shift of a group): broken C2–C3; formed N1–C3; Ea = 117.3 ± 0.5 kcal/mol

Cc1[cH:1]cnc[n:2]1 → CC1=[C:1]=CN=C[NH:2]1 (rearrangement): broken C1–H3; formed N2–H3; Ea = 123.1 ± 0.5 kcal/mol

c1nc[cH:1][c:2]([CH3:3])n1 → C(/N=C\N=[C:2]=[CH2:3])=[CH2:1] (rearrangement): broken C1–C2, C3–H4; formed C1–H4; Ea = 132.9 ± 0.5 kcal/mol

C#C[CH2:2]c1nccc(CC(=O)O)[n:1]1 → C#C/[CH:2]=C1/N=CC=C(CC(=O)O)[NH:1]1 (hydrogen shift): broken C2–H3; formed N1–H3; Ea = 69.2 ± 0.9 kcal/mol

C#CCc1nccc([CH2:1][C:2](=O)[OH:3])n1 → C#CCc1nccc([CH3:1])n1.O=[C:2]=[O:3] (loss of carbon dioxide): broken C1–C2, O3–H4; formed C1–H4; Ea = 75.1 ± 0.9 kcal/mol

C#CCc1nc[cH:1]c([CH2:2]C(=O)O)n1 → C#CCC1=N/C(=[CH:2]/C(=O)O)[CH2:1]C=N1 (hydrogen shift): broken C2–H3; formed C1–H3; Ea = 91.8 ± 0.9 kcal/mol

c1cnc([OH:2])[n:1]c1 → c1cnc(=[O:2])[nH:1]c1 ([1,3] hydrogen shift): broken O2–H3; formed N1–H3; Ea = 39.5 ± 0.5 kcal/mol

Oc1ncc[cH:2][n:1]1 → Oc1ncc[c-:2][nH+:1]1 ([1,2] hydrogen shift): broken C2–H3; formed N1–H3; Ea = 89.4 ± 0.5 kcal/mol

COC(=O)c1ccn[c:1]([C:2](=O)[OH:3])n1 → COC(=O)c1ccn[c:1]([OH:3])n1.[O+]#[C-:2] (loss of carbon monoxide): broken C1–C2, C2–O3; formed C1–O3; Ea = 78.4 ± 1.0 kcal/mol